Calculated start, saddle point and product (gas phase, electronic energies; ±9 kJ/mol)

CP(OCCS)ON=S → CP([O-])OCCS.N#[S+] (dissociation)

17
reactant, positions in Å
C 0.22 -2.45 -1.35
P -0.83 -1.45 -0.27
O 0.37 -0.57 0.38
C 0.03 0.31 1.46
C 0.86 1.57 1.29
S 0.58 2.74 2.65
O -1.52 -0.37 -1.38
N -0.63 0.17 -2.31
S -1.31 1.21 -3.26
H 0.95 -1.84 -1.86
H -0.41 -2.96 -2.08
H 0.72 -3.20 -0.73
H 0.26 -0.17 2.41
H -1.03 0.56 1.44
H 0.66 2.04 0.34
H 1.92 1.32 1.33
H -0.69 3.04 2.33

17
transition state, 44 kJ/mol above the reactant
C 0.22 -2.45 -1.33
P -0.84 -1.38 -0.32
O 0.37 -0.65 0.49
C 0.02 0.27 1.53
C 0.85 1.52 1.36
S 0.58 2.71 2.70
O -1.51 -0.37 -1.29
N -0.48 0.40 -2.77
S -1.42 1.31 -3.51
H 0.95 -1.83 -1.86
H -0.40 -2.98 -2.05
H 0.74 -3.16 -0.70
H 0.21 -0.19 2.49
H -1.05 0.52 1.47
H 0.66 1.99 0.39
H 1.91 1.26 1.40
H -0.69 2.99 2.40

17
product, -17 kJ/mol relative to the reactant
C 0.10 -2.32 -1.46
P -0.96 -1.39 -0.33
O 0.09 -1.01 0.82
C -0.18 0.12 1.67
C 0.65 1.30 1.21
S 0.42 2.73 2.30
O -1.68 -0.24 -0.93
N 1.04 1.02 -2.70
S -0.40 1.39 -2.80
H 0.81 -1.62 -1.90
H -0.52 -2.76 -2.23
H 0.63 -3.09 -0.91
H 0.09 -0.17 2.68
H -1.24 0.37 1.64
H 0.41 1.56 0.18
H 1.71 1.05 1.26
H -0.84 3.00 1.91

Changing bonds at start, saddle and product (Å; atoms numbered as listed): O7–N8 1.40, 1.96, 3.49